Calculated reaction energies (gas phase, electronic energies; closed-shell steps only; ±0.6 kcal/mol)

From C=C1CCN1/C(F)=N/N
1. C#CCC/N=C(\F)NN; energy change 8.5 kcal/mol

From CC#CC1C[S+]1C(C)=O
1. C=C=C=CC[SH+]C(C)=O; energy change 19.6 kcal/mol
2. C=C(O)[S+]1CC1C#CC; energy change 14.4 kcal/mol  ([1,3] hydrogen shift)